Isomers by computed energy, kcal/mol (electronic energies, gas phase; best shapes found; ±0.6 kcal/mol)

isomer,energy
C=CC/C=N/C(C#N)SO,0.0
C=CC/C=N/N=C=CSO,39.1
C=CC/C=N/N=C1\CS1=O,48.7

isomer,energy
CC1PCCOC1(C)C,0.0
C=C(C)C(C)PCCO,15.1
C/C=P\CCOC(C)C,20.9
C=PC(C)C(C)(C)OC,24.1

isomer,energy
P[C@]12C[C@H](C=N1)S[SiH2]2,0.0
PC1N=CC=CS[SiH2]1,16.0
P=C1N[C@H]2C[C@H]2S[SiH2]1,18.0
PC1=N[C@H]2C[C@H]2S[SiH2]1,25.1
PC1=[SiH]SCCC=N1,29.0
[PH2]#C/N=C\CC1[SiH2]S1,56.8
[SiH2]=C(P)/N=C/CC=S,69.7

isomer,energy
NC#C[SiH2]N[SiH](N)Br,0.0
NC#C[SiH](N)N[SiH2]Br,0.8
N/C=C1\[SiH2]NN[SiH]1Br,28.1
NC#CN[SiH2]N[SiH2]Br,29.0
N=C=C[SiH2]NN[SiH2]Br,54.4
NC#C[SiH2]NN[SiH2]Br,62.7
N[C]/C=[SiH]\NN[SiH2]Br,95.2

isomer,energy
NCC(Cl)(Br)C1=NCC1,0.0
C=NC(=C)C(Cl)(Br)CN,0.6
NCN1CC/C1=C(/Cl)Br,7.9

isomer,energy
CC(Cl)[SiH2]CNC=O,0.0
C[C@H]1O[C@H](Cl)NC[SiH2]1,16.1
CC(OC=N)[SiH2]CCl,17.3